Calculated relative energies of isomers, eV (gas phase, electronic energies; best shapes found; ±0.02 eV)

isomer,energy
C=CC(N)(O)C=C,0.00
C=C[C@@]1(N)O[C@@H]1C,0.26
C=C[C@@]1(N)C[C@H]1O,0.52
N[C@]1(O)[C@@H]2CC[C@@H]21,0.55